Calculated relative energies of isomers, kcal/mol (gas phase, electronic energies; best shapes found; from a machine-learned potential, ±0.8 kcal/mol)

Nc1ccc(COC=O)cc1  0.0
N=C1C=CC(COC=O)=CC1  27.7
C=C1C=CC(N)=CC1OC=O  28.8